Calculated reactions, lowest barriers found (gas phase, electronic energies; products apart; closed-shell steps only)

Start: C=C(C(CC)CC)C(C)(C)O
- CCC(CC)C1(C)OC1(C)C: ΔE = 6.2 ± 0.4 kcal/mol; barrier 65.1 ± 0.5 kcal/mol
- C.C=C(C(C)=O)C(CC)CC: ΔE = 5.0 ± 0.4 kcal/mol; barrier 86.7 ± 0.5 kcal/mol  (loss of methane)
- C=C(C)O.C=CC(CC)CC: ΔE = 21.7 ± 0.5 kcal/mol; barrier 88.1 ± 2.1 kcal/mol
- C=CC(CC)CC.CC(C)=O: ΔE = 10.7 ± 0.4 kcal/mol; barrier 94.0 ± 0.5 kcal/mol  (loss of acetone)
- CC[C@H]1CC[C@]1(C)C(C)(C)O: ΔE = 2.5 ± 0.4 kcal/mol; barrier 100.7 ± 0.4 kcal/mol
- C=C.C=C(CCC)C(C)(C)O: ΔE = 25.4 ± 0.5 kcal/mol; barrier 111.9 ± 0.5 kcal/mol  (loss of ethylene)

---

Start: C#CN(C(C)=O)C(C)CC
- C/C=C/C.C=C=NC(C)=O: ΔE = 16.3 ± 0.7 kcal/mol; barrier 54.0 ± 0.7 kcal/mol
- C=C=NC(C)=O.C=CCC: ΔE = 18.8 ± 0.7 kcal/mol; barrier 58.3 ± 0.7 kcal/mol
- C=C=NC(C)CC.C=C=O: ΔE = 25.7 ± 0.7 kcal/mol; barrier 59.9 ± 0.7 kcal/mol  (loss of ketene)
- CC(=O)N1[C]C[C@H](C)[C@H]1C: ΔE = -1.3 ± 0.7 kcal/mol; barrier 62.0 ± 0.7 kcal/mol
- CC(=O)N1[C]CCCC1C: ΔE = 4.7 ± 0.7 kcal/mol; barrier 73.7 ± 0.7 kcal/mol
- C#CNC(C)=O.C/C=C/C: ΔE = 21.9 ± 0.7 kcal/mol; barrier 80.0 ± 0.7 kcal/mol
- C=C1N(C(C)=O)C1(C)CC: ΔE = 2.2 ± 0.7 kcal/mol; barrier 108.8 ± 0.7 kcal/mol

---

Start: C[C@H](Cl)[C@H](N)CCl
- C/C=C(\N)CCl.Cl: ΔE = 14.2 ± 0.5 kcal/mol; barrier 56.8 ± 0.5 kcal/mol  (loss of hydrogen chloride)
- C=CC(N)CCl.Cl: ΔE = 21.1 ± 0.5 kcal/mol; barrier 60.5 ± 0.5 kcal/mol  (loss of hydrogen chloride)
- C=C(N)C(C)Cl.Cl: ΔE = 13.6 ± 0.5 kcal/mol; barrier 62.5 ± 0.5 kcal/mol  (loss of hydrogen chloride)
- CC(Cl)CC=N.Cl: ΔE = 14.1 ± 0.5 kcal/mol; barrier 64.0 ± 0.5 kcal/mol  (loss of hydrogen chloride)
- C[C@@H](CCl)[C@@H](N)Cl: ΔE = -3.3 ± 0.5 kcal/mol; barrier 65.0 ± 0.5 kcal/mol
- CC(Cl)/C=C/Cl.N: ΔE = 18.3 ± 0.5 kcal/mol; barrier 69.5 ± 0.5 kcal/mol  (loss of ammonia)